Partners for COC[SiH3]: lowest computed barriers found (gas phase, no zero-point energy; reactants and products apart; closed-shell steps only)

| partner | products | barrier (kJ/mol) | reaction energy (kJ/mol) |
|---|---|---|---|
| furan | COC[SiH2]C1C=CCO1 | 156 ± 3 | -27 ± 3 |
| imidazole | COC[SiH2]C1C=NCN1 | 165 ± 3 | 2 ± 3 |
| hydrogen sulfide | COC[SiH2]S.[H][H] | 196 ± 2 | -45 ± 2 |
| pyrrole | COC[SiH2]C1C=CCN1 | 175 ± 3 | 6 ± 3 |
| aniline | COC[SiH2]C1(N)C=CCC=C1 | 185 ± 3 | 38 ± 3 |
| 1-methoxybutadiene | COC/C=C\C[SiH2]COC | 136 ± 3 | -99 ± 3 |
| hydrazine | COC[SiH2]NN.[H][H] | 184 ± 2 | -27 ± 2 |
| methylamine | CN[SiH2]COC.[H][H] | 178 ± 2 | -35 ± 2 |
| methylenetrimethylphosphorane | COC([SiH3])P(C)(C)(C)C | 143 ± 3 | 13 ± 3 |
| methyl vinyl ether | COCC[SiH2]COC | 230 ± 3 | -113 ± 2 |
| trimethylamine | C.COC[SiH2]N(C)C | 320 ± 2 | -117 ± 2 |
| ozone | COC[SiH2]OOO | 64 ± 2 | -322 ± 2 |
| acetic acid | COC[SiH2]OC(C)O | 140 ± 2 | -123 ± 2 |
| ammonia | COC[SiH2]N.[H][H] | 184 ± 1 | -28 ± 1 |